CC(=O)N[SiH2]Cl with 8 partners: lowest calculated barriers found (electronic energies, gas phase; reactants and products apart; machine-learned potential, ±0.6 kcal/mol)

- isoprene → C/C=C(/C)C[SiH](Cl)NC(C)=O (barrier 26.2 kcal/mol, reaction energy -34.1 kcal/mol)
- hydrogen cyanide → C/C(=N\[SiH2]Cl)OC=N (barrier 30.2 kcal/mol, reaction energy 10.2 kcal/mol)
- hydrogen sulfide → CC(=O)N[SiH](S)Cl.[H][H] (barrier 38.2 kcal/mol, reaction energy -10.9 kcal/mol)
- water → CC(=O)N[SiH2]O.Cl (barrier 18.8 kcal/mol, reaction energy -1.6 kcal/mol)
- formic acid → CC(=O)N[SiH](Cl)OCO (barrier 25.2 kcal/mol, reaction energy -35.4 kcal/mol)
- hydrogen bromide → CC(=N)O[SiH2]Br.Cl (barrier 25.4 kcal/mol, reaction energy 4.9 kcal/mol)
- imidazole → CC(=O)N[Si@@H](Cl)[C@@H]1N=CCN1 (barrier 37.6 kcal/mol, reaction energy -1.7 kcal/mol)
- cyclopentadiene → CC(=O)N[Si@@H](Cl)[C@@H]1C=CCC1 (barrier 23.9 kcal/mol, reaction energy -29.3 kcal/mol)